Isomers by computed energy, kcal/mol (electronic energies, gas phase; best shapes found; from a machine-learned potential, ±0.6 kcal/mol)

isomer,energy
CCN(C=O)CO[SiH3],0
CCN(CO)C(=O)[SiH3],24
CCN(CO)C(O)=[SiH2],55

---

isomer,energy
CNC(=O)C(C)(N)C(=O)SC,0
C/N=C(/O)C(C)(N)C(=O)SC,22
C/N=C1\O[C@](O)(SC)[C@]1(C)N,37

---

isomer,energy
CN[C@H]1C[C@@H](Cl)C(=O)O1,0
CNC(=O)CC(Cl)C=O,1
C/N=C/CC(Cl)C(=O)O,5
CN/C=C/C(Cl)C(=O)O,8
CNC1CC(Cl)=C(O)O1,23

---

isomer,energy
CC1(Br)CCCN1,0
CCC/N=C(/C)Br,11
C=C(Br)NCCC,23

---

isomer,energy
CN1C(=O)CN2[C@H]1[C@H]2N,0
C/N=C(/O)CC1(N)C=N1,28
C/N=C(\O)CC1(N)C=N1,29
C=C(O)N(C)C1N=C1N,32
C=C([O-])[NH+](C)C1N=C1N,45

---

isomer,energy
N=C(F)C(Br)=C1C=C1,0
FC1=NC2CC2=C1Br,1
FC1=C(Br)C2=CC2N1,20